Computed reactions, easiest found (gas phase, electronic energies; relative to the pair in contact; from a machine-learned potential)

Reactant: C=[N+]([O-])[O-].O=C/C=C\c1cccs1
Product: O=[N+]([O-])CC(/C=C/[O-])c1cccs1
Barrier: 30 ± 4 kJ/mol
Reaction energy: -52 ± 4 kJ/mol

Reactant: C=[N+]([O-])[O-].O=C/C=C\c1cccs1
Product: O=C/C=C\C1=CC(CN([O-])[O-])C=[S+]1
Barrier: 104 ± 4 kJ/mol
Reaction energy: 96 ± 9 kJ/mol

Reactant: C=[N+]([O-])[O-].O=C/C=C\c1cccs1
Product: O=C/C=C\C1(CN([O-])[O-])C=CC=[S+]1
Barrier: 105 ± 4 kJ/mol
Reaction energy: 92 ± 4 kJ/mol